Isomers, calculated energies in kcal/mol (electronic energies, gas phase; best shapes found; machine-learned potential, ±0.6 kcal/mol)

C[C@H]1CCC[C@@]1(N)S  0.0
CCSC(=N)C(C)C  5.6
CC(C)C(=N)CCS  9.1
CC(C)C1(N)CCS1  9.9